Computed reactions and their energies (gas phase, no zero-point energy; reactants and products apart; closed-shell steps only; ±0.7 kcal/mol)

**C/C=C1\B[C@H](O)C[C@]1(Cl)CC**

| product | reaction energy (kcal/mol) | kind |
|---|---|---|
| C/C=C1\B(O)CCC1(Cl)CC | -55 |  |
| CCC1=C([C@H](C)Cl)B[C@H](O)C1 | -4 | [1,3] shift of a group |
| B/C(=C\C)C(Cl)(/C=C/O)CC | 22 |  |

**C/C=C/C1=C(Cl)C1N**

| product | reaction energy (kcal/mol) | kind |
|---|---|---|
| C/C=C/C([C]Cl)=C/N | 11 | ring opening |

**C=COCP.NC1=CNN1**

| product | reaction energy (kcal/mol) | kind |
|---|---|---|
| C[C@H](OCP)[C@@H]1NN=C1N | -40 | addition |
| C[C@H](OCP)[C@H]1NNC1=N | -38 | addition |
| NC1=NNC1CCOCP | -36 | addition |
| N=C1NNC1CCOCP | -35 | addition |

**CC(C)(S)Br.O=CPC1CS1**

| product | reaction energy (kcal/mol) | kind |
|---|---|---|
| CC(C)(Br)S[C@H](O)P[C@H]1CS1 | -17 | addition |
| CC(C)(Br)SC=O.PC1CS1 | -6 |  |

**C=CC=C=CC.NCPN**

| product | reaction energy (kcal/mol) | kind |
|---|---|---|
| C/C=C\C=C/CP(N)CN | -41 | addition |

**CC[C@H](C)[Si@@](C)(/C=C/N)CCl**

| product | reaction energy (kcal/mol) | kind |
|---|---|---|
| CC[C@H](C)[Si@](C)(CCl)CC=N | 1 | [1,3] hydrogen shift |
| C[C@H]1CC[C@H](N)C[Si@@]1(C)CCl | -13 |  |

**CC[C@]1(S)C[C@@]1(NC)OC**

| product | reaction energy (kcal/mol) | kind |
|---|---|---|
| CCC(=S)C(C)(NC)OC | -12 |  |
| CCC1(S)C/C1=N\C.CO | 24 | loss of methanol |
| CCC1(S)C=C1NC.CO | 36 | loss of methanol |
| CCC1=CC1(NC)OC.S | 40 | loss of hydrogen sulfide |

**NP1CCCN1Cl**

| product | reaction energy (kcal/mol) | kind |
|---|---|---|
| NN1CCCP1Cl | -12 |  |
| N=PCCCNCl | 28 |  |
| C=C.C=NP(N)Cl | -2 | loss of ethylene |
| CCCN(Cl)P=N | 14 |  |